Isomers by computed energy, kcal/mol (electronic energies, gas phase; best shapes found; ±0.8 kcal/mol)

C/C(CO)=N/O  0
CC(C=O)NO  6
C/C(CO)=[NH+]/[O-]  8
CC(CO)N=O  17
C[C@H]1[C@H](O)N1O  22

---

C[C@H]1SCC(=O)[C@H](C=O)[C@@H]1Cl  0
CC1=C(Cl)[C@@H](C=O)[C@@](C)(O)S1  2
CC(=O)[C@H](C=O)[C@H](Cl)C(C)=S  12
C=C1O[C@@](C)(S)[C@@H](Cl)[C@H]1C=O  16
CC(=S)[C@@H](Cl)[C@@H]1C(=O)C[C@H]1O  23
C=C(O)[C@H](C=O)[C@H](Cl)C(C)=S  23
CC(=S)[C@@H](Cl)[C@@H]1C(=O)C[C@@H]1O  23
C=C(O)C(C=O)/C(Cl)=C(/C)S  24
C=C1O[C@@H](O)[C@@H]1[C@H](Cl)C(C)=S  33